[R]C=CO ([1,3] hydrogen shift): computed barriers for 24 substituents R (gas phase, electronic energies; closed-shell steps only; lowest routes found; machine-learned potential, ±1.2 kJ/mol)

R = dimethylphosphino: CP(C)/C=C/O → CP(C)CC=O

| R | barrier relative to R = H (kJ/mol) | reaction energy (kJ/mol) |
|---|---|---|
| carbamoyl | -7 | -24 |
| bromo | -7 | -39 |
| acetoxy | -6 | -42 |
| dihydroxyboryl | -6 | -32 |
| methylthio | -4 | -35 |
| methylsulfinyl | -4 | -28 |
| methoxycarbonyl | -4 | -12 |
| chloro | -3 | -36 |
| trimethylsilyl | -2 | -33 |
| 4-fluorophenyl | -1 | -23 |
| formyl | -1 | 0 |
| silyl | -1 | -26 |
| H | 0 | -39 |
| dimethylphosphino | 0 | -27 |
| chloromethyl | 0 | -33 |
| fluoro | 1 | -43 |
| difluoromethyl | 2 | -29 |
| isopropyl | 4 | -38 |
| tert-butyl | 4 | -34 |
| dimethylamino | 5 | -31 |
| ethyl | 7 | -36 |
| methyl | 7 | -36 |
| allyl | 7 | -35 |
| isopropenyl | 8 | -16 |
(R = H: 253 kJ/mol)